Computed reactions and their energies (electronic energies, gas phase; products apart; ±0.6 kcal/mol)

**CN1CC1(C)CNPF**
1. C=[N+](C)[C-](C)CNPF; energy change +22 kcal/mol
2. CN1CC1(C)CN=P.F; energy change +50 kcal/mol
3. C[NH+]1[CH-]C1(C)CNPF; energy change +50 kcal/mol
4. C/N=C(\C)CCNPF; energy change -15 kcal/mol
5. C=NPF.CC1CN1C; energy change +30 kcal/mol